Addition, calculated barrier and reaction energy (gas phase, electronic energies; relative to separate molecules; closed-shell steps only)

barrier, reaction energy in kcal/mol
BO.C/N=C/CN>>CN(BO)CCN  14.3 ± 0.5  -53.7 ± 0.5
C=CC/C=N/C.C=CO>>C/N=C/C=C/CC(C)O  34.0 ± 0.6  -28.4 ± 0.6
C/N=C\C#N.c1ccncc1>>C=N[C@@H](C#N)[C@@H]1CC=CC=N1  47.8 ± 0.8  +7.2 ± 0.8
Br.C/N=C\Cl>>CNC(Cl)Br  7.7 ± 0.4  -11.2 ± 0.4
C=C1SC=C1N.C=COC(=O)O>>C=COC(=O)OC1(N)CSC1=C  17.4 ± 0.8  -20.4 ± 0.8
C=NCCN.C=P>>C=NCCNPC  27.6 ± 0.5  -32.1 ± 0.5
C/N=C/OC(F)(F)F.C=C/C=C/OC>>C/N=C(\C/C=C/COC)OC(F)(F)F  71.2 ± 1.0  -18.1 ± 1.0
C/N=C/P(C)C.C=P>>C=NC(PC)P(C)C  15.9 ± 0.6  -28.5 ± 0.6
BO.C/N=C\Br>>CNC(Br)BO  37.4 ± 0.5  -30.9 ± 0.4
C#C/C=N\C.C1=CCC=C1>>C#C/C(=N\C)C1C=CCC1  41.6 ± 0.7  -23.6 ± 0.7